Calculated reaction path (electronic energies, gas phase; machine-learned potential, ±0.6 kcal/mol)

CC(C)(F)O/C(=C/N)CCl → C=C(C)O/C(=C/N)CCl.F (loss of hydrogen fluoride)

21
reactant, positions in Å
C 2.7 0.7 0.2
C 1.4 0.2 -0.3
C 1.2 -1.3 -0.3
F 1.3 0.7 -1.6
O 0.4 0.9 0.4
C -0.9 0.5 0.3
C -1.5 0.5 -0.9
N -2.8 -0.0 -1.2
C -1.6 0.2 1.6
Cl -1.4 -1.5 2.1
H 3.5 0.3 -0.4
H 2.8 0.3 1.3
H 2.8 1.8 0.2
H 1.3 -1.7 0.7
H 0.3 -1.6 -0.8
H 2.1 -1.7 -0.9
H -1.0 0.8 -1.8
H -3.4 -0.2 -0.4
H -3.3 0.4 -1.9
H -1.1 0.8 2.3
H -2.7 0.4 1.5

21
transition state, 48.6 kcal/mol above the reactant
C 2.7 0.6 0.2
C 1.4 -0.0 0.3
C 1.1 -1.4 0.0
F 1.4 0.6 -2.0
O 0.4 0.8 0.7
C -0.9 0.5 0.4
C -1.3 0.5 -0.9
N -2.5 0.2 -1.4
C -1.8 0.4 1.6
Cl -1.6 -1.2 2.4
H 2.4 0.7 -0.9
H 3.5 -0.1 0.3
H 2.8 1.5 0.7
H 1.3 -2.0 1.0
H 0.1 -1.6 -0.3
H 1.9 -1.8 -0.7
H -0.4 0.6 -1.6
H -3.3 0.2 -0.8
H -2.7 0.5 -2.4
H -1.5 1.1 2.3
H -2.8 0.5 1.3

21
product, 15.9 kcal/mol relative to the reactant
C 2.7 0.6 0.1
C 1.5 0.1 0.3
C 1.2 -1.4 0.2
F 1.5 0.9 -2.6
O 0.5 0.8 0.8
C -0.9 0.5 0.5
C -1.3 0.4 -0.8
N -2.5 -0.1 -1.2
C -1.7 0.3 1.7
Cl -1.8 -1.4 2.3
H 1.9 0.8 -1.8
H 3.5 0.0 -0.1
H 2.8 1.7 0.3
H 0.8 -1.8 1.1
H 0.5 -1.6 -0.7
H 2.1 -1.9 -0.0
H -0.6 0.6 -1.6
H -3.2 -0.1 -0.5
H -2.9 0.3 -2.0
H -1.3 0.9 2.5
H -2.7 0.6 1.5

Bond lengths, start to saddle to product (Å; atoms in order): C1–H11 1.09, 1.19, 2.07; C2–F4 1.40, 2.37, 3.07; F4–H11 2.58, 1.49, 0.93


C/C=C/C(=O)N(C)C → CC1C=C(N(C)C)O1 (ring closure (ring of 4))

19
reactant, positions in Å
C 0.1 -3.4 -0.5
C 0.3 -2.0 -0.8
C -0.1 -0.9 -0.2
C 0.1 0.5 -0.6
O 0.5 0.7 -1.8
N -0.2 1.5 0.2
C -0.3 1.4 1.6
C 0.1 2.8 -0.3
H -0.4 -3.9 -1.3
H -0.5 -3.5 0.5
H 1.1 -3.9 -0.3
H 0.9 -1.8 -1.7
H -0.7 -1.1 0.7
H -0.3 0.4 2.0
H -1.2 1.9 1.9
H 0.5 1.9 2.1
H -0.1 2.9 -1.4
H -0.6 3.5 0.2
H 1.1 3.2 -0.1

19
transition state, 54.4 kcal/mol above the reactant
C 0.0 -3.0 -1.1
C 0.7 -1.8 -0.5
C 0.1 -1.1 0.6
C 0.1 0.1 -0.1
O 0.4 -0.1 -1.3
N -0.2 1.4 0.4
C -0.2 1.7 1.8
C -0.2 2.5 -0.5
H -0.7 -2.7 -1.9
H -0.6 -3.5 -0.4
H 0.7 -3.7 -1.6
H 1.7 -1.7 -0.7
H -0.5 -1.5 1.4
H -0.2 0.8 2.4
H -1.1 2.3 2.0
H 0.7 2.3 2.1
H -0.3 2.1 -1.6
H -0.9 3.2 -0.3
H 0.8 3.0 -0.5

19
product, 34.5 kcal/mol relative to the reactant
C 0.0 -2.8 -1.1
C 0.8 -1.7 -0.5
C 0.3 -1.0 0.8
C 0.0 0.1 0.1
O 0.5 -0.4 -1.2
N -0.5 1.3 0.2
C -0.7 1.7 1.6
C 0.1 2.3 -0.6
H -1.0 -2.6 -1.1
H 0.2 -3.7 -0.5
H 0.3 -3.0 -2.1
H 1.9 -1.8 -0.5
H 0.2 -1.3 1.8
H -1.2 0.9 2.1
H -1.3 2.6 1.6
H 0.2 1.9 2.1
H 0.2 1.9 -1.7
H -0.6 3.2 -0.7
H 1.1 2.7 -0.3

Bond lengths, start to saddle to product (Å; atoms in order): C2–O5 2.79, 1.91, 1.49